Lowest calculated barriers found (gas phase, no zero-point energy; reactants and products apart; from a machine-learned potential, ±0.6 kcal/mol)

C=C(C)CC(O)(Cl)C#N
  C=C(C)C.N#CC(=O)Cl   barrier 38.8 kcal/mol   reaction energy 14.6 kcal/mol
  C=C(C)CC(=O)C#N.Cl   barrier 38.9 kcal/mol   reaction energy 7.3 kcal/mol
  C=C(C)/C=C(\O)C#N.Cl   barrier 49.6 kcal/mol   reaction energy 10.1 kcal/mol
  C=C(C)CC(=O)Cl.[C-]#[NH+]   barrier 65.5 kcal/mol   reaction energy 19.6 kcal/mol
  C=C1CC(=N)C(O)(Cl)C1   barrier 72.2 kcal/mol   reaction energy -8.5 kcal/mol

BO.C=CC(=O)CCOC
  C/C=C(/CCOC)OBO   barrier 8.3 kcal/mol   reaction energy -52.4 kcal/mol
  BOCCC(=O)CCOC   barrier 50.6 kcal/mol   reaction energy -14.3 kcal/mol